Loss of carbon dioxide: 6 computed examples (gas phase, no zero-point energy; products apart; closed-shell steps only; machine-learned potential, ±3 kJ/mol)

reaction energy in kJ/mol
CC(Cl)c1nc(=O)oo1 → CC(Cl)N=C=O.O=C=O: -296
C=CC(OC#N)C(=O)O → C/C=C\OC#N.O=C=O: -47
CC#CC1=C(C(=O)O)CO1 → CC#CC1=CCO1.O=C=O: -1
O=NOC(=O)C1=C(Cl)C1 → O=C=O.O=NC1=C(Cl)C1: -62
CC1(C=O)C=COC1=O → Cc1ccoc1.O=C=O: -81
C=CC(OC#N)C(=O)O → C/C=C/OC#N.O=C=O: -50